Calculated reaction energies (gas phase, no zero-point energy; ±0.7 kcal/mol)

Start: N/N=C(/OC1=CC1)C(=O)F
- C=c1c[n+](N)/c(=C(/[O-])F)o1: reaction energy -26 kcal/mol  ([1,5] shift of a group)